Calculated reaction energies (electronic energies, gas phase; reactants and products apart; closed-shell steps only; machine-learned potential, ±0.6 kcal/mol)

CCNC(C)=O.NN

| product | reaction energy (kcal/mol) | kind |
|---|---|---|
| CCNC(C)(O)NN | 1.3 | addition |
| C.CCNC(=O)NN | -11.2 |  |

* * *

BNCC(=C)C.NC1CSN1

| product | reaction energy (kcal/mol) | kind |
|---|---|---|
| BNCC(C)(C)N1SCC1N | -22.4 | addition |

* * *

C=C(N)C(C)(C)OC1(C)CC1

| product | reaction energy (kcal/mol) | kind |
|---|---|---|
| C=C(N)C(C)(C)O/C(C)=C/C | -7.7 |  |
| C=C(N)C(C)(C)O.C=C1CC1 | 25.6 |  |

* * *

CCC(N)=O.NO

| product | reaction energy (kcal/mol) | kind |
|---|---|---|
| CCC(N)(O)ON | -0.7 | addition |
| CCC(=O)NO.N | -1.5 |  |
| CC.NOC(N)=O | -6.4 |  |

* * *

C/C=C(\N=O)C(F)SNC

| product | reaction energy (kcal/mol) | kind |
|---|---|---|
| C=C/C(=N\O)C(F)SNC | -11.6 | [1,5] hydrogen shift |
| C/C=C(\N=O)C(F)=S.CN | 10.7 | loss of methylamine |
| CNSC(F)C1=NOCC1 | -21.4 |  |

* * *

C=[N+](C)[O-].CCNC(C)=O

| product | reaction energy (kcal/mol) | kind |
|---|---|---|
| CCN(CN(C)O)C(C)=O | -17.0 | addition |

* * *

CCC(=C=C(C)F)NC

| product | reaction energy (kcal/mol) | kind |
|---|---|---|
| CC#C/C(CC)=N/C.F | 10.2 | loss of hydrogen fluoride |
| CC#C/C(=C\C)NC.F | 9.7 | loss of hydrogen fluoride |
| C=N.CCC#CC(C)F | 22.1 |  |

* * *

C=C(C)C(=C)/C(N)=C\C

| product | reaction energy (kcal/mol) | kind |
|---|---|---|
| C=CC1(N)C(=C)C1(C)C | 25.0 |  |
| C=C/C(N)=C(/C)C(=C)C | -0.8 | [1,5] hydrogen shift |
| C=C(C)C(=C)C(=N)CC | -3.1 | [1,3] hydrogen shift |